Easiest reactions found, calculated (gas phase, no zero-point energy; relative to separate molecules; ±0.8 kcal/mol)

CCCNCO.NC12CB1O2

| product | barrier (kcal/mol) | reaction energy (kcal/mol) |
|---|---|---|
| CCCNC[OH+][B-](=O)C[C]N | 1.9 | -60.4 |